Calculated relative energies of isomers, kJ/mol (electronic energies, gas phase; best shapes found; machine-learned potential, ±3 kJ/mol)

O=C=NCCC=O  0
O=C1CCC2ON12  197
O=C=NOC1CC1  288

CC(=O)CC(C)C(=N)F  0
C[C@H]1C[C@@H](C)C(F)=NO1  155
C/C=C/C(C)/C(F)=N\O  205
C=CCC(C)/C(F)=N\O  210
C=CC[C@@H](C)[C@H](F)N=O  282

FC(F)C1=NCCO1  0
C/C=N\C(=O)C(F)F  8
FC(F)=C1NCCO1  99

CCC1(C)[SiH2]OCC1(C)C  0
CCC(C)[SiH2]C(C)(C)C=O  109
CCC(C)([SiH3])C(C)(C)C=O  159

CC1C=NC=CC1  0
C[C@H]1[C@@H]2CC=CN12  73
C=C/C=N\C=C\C  76

[C-]#[N+]CCO[Si](C)(C)C  0
C[Si](C)(C)C1=NCCO1  20
C/C=N\C(=O)[Si](C)(C)C  39
C[Si](C)(C)C(=O)N1CC1  103
C[Si](C)(C)C#[N+][CH-]CO  196

CCB(NC=O)OC  0
CCB1NC(O)CO1  4
COB1CCC(O)N1  17
CCB(N)OCC=O  36
CCB(/N=C/O)OC  68

C=C(C)C(=C)C(C)(N)F  0
C=C1C(C)(C)NC1(C)F  35
C=C(F)C(=C)C(C)(C)N  41
CC1(C)N2[C@](C)(F)[C@@]21C  109

O=C/C=C\P  0
P[C@H]1[C@@H]2O[C@H]12  242
PC1[C]OC1  256

CC1=CC[C@H](N)[C@H]1C  0
C[C@@H]1[C@@H]2CC[C@@]1(C)N2  63
C=C[C@H](C)[C@H](C)C=N  68